Isomers by computed energy, kcal/mol (gas phase, no zero-point energy; best shapes found; ±0.5 kcal/mol)

| isomer | energy |
|---|---|
| C=C(O)C(=O)[SiH2]Br | 0.0 |
| O=CC/C(O)=[SiH]/Br | 26.4 |
| O=CC/C(O)=[SiH]\Br | 26.4 |
| O=C1CC1(O)[SiH2]Br | 28.0 |

---

| isomer | energy |
|---|---|
| CC(=O)OC1=C[C@@H]2CC[C@H]1C2 | 0.0 |
| C=CC1CC=C(OC(C)=O)C1 | 8.3 |
| C=C(O)OC1=C[C@@H]2CC[C@H]1C2 | 25.8 |

---

| isomer | energy |
|---|---|
| CCC(=CCP)CC | 0.0 |
| C/C=C(\CC)CCP | 0.2 |
| CCC1(CCP)CC1 | 7.9 |

---

| isomer | energy |
|---|---|
| C=C1SC(C)(N)C(=O)C1=O | 0.0 |
| C#CC(=O)C(=O)C(C)(N)S | 34.0 |
| CC1(N)SC=C=C(O)C1=O | 36.3 |
| C#C[C@@]1(O)S[C@@](C)(N)C1=O | 36.9 |
| C#CC(=O)C(=O)C(C)([NH3+])[S-] | 47.7 |

---

| isomer | energy |
|---|---|
| CC1(Cl)C=CSC1 | 0.0 |
| C/C(=C/C=S)CCl | 16.3 |
| C=C(Cl)C/C=C/S | 22.4 |
| C[C@@]1(Cl)C[C@@H]1C=S | 25.2 |
| CC1(Cl)C/C1=C\S | 37.4 |

---

| isomer | energy |
|---|---|
| FC1NC(Br)=C(Br)O1 | 0.0 |
| FC1NC(=C(Br)Br)O1 | 15.1 |
| [O-]C(/[NH+]=C/F)=C(Br)Br | 25.0 |